Computed reactions, easiest found (electronic energies, gas phase; relative to separate molecules; products apart, ions in contact)

From CSC(=O)CCF.NN

| product | barrier (eV) | reaction energy (eV) |
|---|---|---|
| CS.NNC(=O)CCF | 1.24 ± 0.03 | -0.38 ± 0.03 |
| CCF.CSC(=O)NN | 2.97 ± 0.03 | -0.52 ± 0.03 |

From CSC(=O)CCF.[N-]=[N+]=N

| product | barrier (eV) | reaction energy (eV) |
|---|---|---|
| CSC(O)(CCF)N=[N+]=[N-] | 1.17 ± 0.03 | 0.02 ± 0.03 |
| CSC1(CCF)NO1.N#N | 2.02 ± 0.03 | -0.28 ± 0.03 |
| C/S(=N\N=N)C(=O)CCF | 2.30 ± 0.03 | 1.66 ± 0.03 |
| CN=[N+]=N.O=C([S-])CCF | 3.02 ± 0.09 | 2.91 ± 0.09 |
| CN=[N+]=[N-].O=C(S)CCF | 3.52 ± 0.03 | 0.37 ± 0.03 |
| CN(N=N)SC(=O)CCF | 3.64 ± 0.03 | 0.28 ± 0.03 |

From CSC(=O)CCCO.[N-]=[N+]=N

| product | barrier (eV) | reaction energy (eV) |
|---|---|---|
| CSC(O)(CCCO)N=[N+]=[N-] | 1.18 ± 0.03 | 0.09 ± 0.03 |
| CSC1(CCCO)NN=NO1 | 1.34 ± 0.04 | 0.69 ± 0.03 |
| CS.[N-]=[N+]=NC(=O)CCCO | 1.65 ± 0.03 | 0.07 ± 0.03 |
| CS.O=C=CCCO.[N-]=[N+]=N | 2.28 ± 0.03 | 1.59 ± 0.03 |
| CN=[N+]=[N-].OCCCC(O)=S | 2.97 ± 0.03 | 0.48 ± 0.03 |
| CSC(CCCO)ON=[N+]=[N-] | 3.04 ± 0.03 | 2.07 ± 0.03 |
| CSC(=O)CC/C=N\N=N.O | 4.02 ± 0.03 | 0.30 ± 0.03 |

From Br.CSC(C)=O

| product | barrier (eV) | reaction energy (eV) |
|---|---|---|
| CSC(C)(O)Br | 0.78 ± 0.02 | 0.04 ± 0.02 |
| CC(=O)Br.CS | 0.97 ± 0.02 | 0.27 ± 0.02 |
| C.CSC(=O)Br | 2.74 ± 0.02 | 0.02 ± 0.02 |